Isomers by computed energy, kcal/mol (electronic energies, gas phase; best shapes found; machine-learned potential)

| isomer | energy |
|---|---|
| CC[C@H]1CSC[C@@H]1O | 0 |
| CCC(C=O)CSC | 11 ± 1 |
| CC/C(=C\O)CSC | 16 ± 1 |
| CCC(C)(C=[OH+])C[S-] | 68 ± 2 |

| isomer | energy |
|---|---|
| CC[C@H]1NN=C[C@]1(C)O | 0 |
| CCC(/C=N\N)C(C)=O | 2 ± 1 |
| CCC(/C=N/N)C(C)=O | 3 ± 1 |
| C=C(O)C(/C=N/N)CC | 14 ± 1 |
| C/C=C/C(C)(O)/C=N/N | 15 ± 1 |
| C/C=C\C(C)(O)/C=N/N | 18 ± 1 |
| CC[C@H]1[C@H](N=N)[C@]1(C)O | 26 ± 1 |

| isomer | energy |
|---|---|
| C[C@H]1SS[C@H]2C=C1OC2 | 0 |
| CC1=C=CC(CO)SS1 | 6 ± 1 |
| CC1=C(CC(=S)CO)S1 | 20 ± 1 |
| CC1=C(/C=C\CO)S1=S | 21 ± 1 |

| isomer | energy |
|---|---|
| C/N=C(\N)C(C)(Br)NC | 0 |
| CN/C(Br)=C(\N)N(C)C | 26 ± 1 |
| CN/C(Br)=C(\[NH-])[NH+](C)C | 53 ± 1 |

| isomer | energy |
|---|---|
| CC(CO)C(=O)O | 0 |
| CCC(O)OC=O | 8 ± 1 |
| CC(C=O)C(O)O | 17 ± 1 |
| C[C@@H]1[C@@H](O)O[C@H]1O | 28 ± 1 |

| isomer | energy |
|---|---|
| CO[C@H]1OCO[C@]1(N)F | 0 |
| COCOC(N)(F)C=O | 11 ± 1 |
| COCO[C@]1(F)N[C@H]1O | 35 ± 1 |